Computed reactions and their energies (gas phase, electronic energies; reactants and products apart; from a machine-learned potential, ±0.8 kcal/mol)

C[NH:3]C.FC(F)(F)O[C:2]1=[CH:1]CC1>>C[N:3](C)[C:2]1(OC(F)(F)F)CC[CH2:1]1
broken N3–H4; formed C1–H4, C2–N3
ΔE = -24.7 kcal/mol

C[NH:3]C.F[C:2](F)(F)[O:1]C1=CCC1>>C1=C([OH:1])CC1.C[N:3](C)[C:2](F)(F)F
broken O1–C2, N3–H4; formed O1–H4, C2–N3
ΔE = -7.1 kcal/mol